[R]CCl with 1-methoxybutadiene (addition): calculated barriers for 7 substituents R (electronic energies, gas phase; relative to separate molecules; closed-shell steps only; lowest routes found)

R = chloro: C=C/C=C/OC.ClCCl → COC/C=C\CC(Cl)Cl

| R | barrier (eV) | reaction energy (eV) |
|---|---|---|
| dihydroxyboryl | 2.40 ± 0.09 | -0.69 ± 0.03 |
| cyanomethyl | 2.55 ± 0.09 | -0.73 ± 0.03 |
| bromo | 2.55 ± 0.03 | -0.74 ± 0.03 |
| trifluoromethoxy | 2.58 ± 0.10 | -0.87 ± 0.04 |
| chloro | 2.58 ± 0.03 | -0.75 ± 0.03 |
| H | 2.69 ± 0.02 | -0.67 ± 0.02 |
| chloromethyl | 2.70 ± 0.03 | -0.72 ± 0.03 |